Lowest calculated barriers found (electronic energies, gas phase; relative to separate molecules; from a machine-learned potential, ±0.8 kcal/mol)

Reactions of C#CC1=[S+][BH2-]1.O=C=C=C=CCl

| product | barrier (kcal/mol) | reaction energy (kcal/mol) |
|---|---|---|
| C#CC12[BH2-][S+]1C(=O)C#CC2Cl | 4.5 | -25.2 |
| O=C=C1/C(=C/Cl)C=C=C2[BH2-][S+]21 | 18.4 | -46.0 |